[R]CC(=O)OC=C (loss of ketene): computed barriers against R (electronic energies, gas phase; products apart; closed-shell steps only; lowest routes found)

R = ethyl: C=COC(=O)CCC → C=C=O.CCCC=O

barrier, reaction energy (kJ/mol)
R = tert-butyl, 305 ± 2, 115 ± 2
R = isopropenyl, 313 ± 2, 112 ± 2
R = chloromethyl, 312 ± 2, 109 ± 2
R = 2-thienyl, 311 ± 3, 109 ± 3
R = ethyl, 308 ± 1, 114 ± 1
R = benzyl, 306 ± 2, 111 ± 2
R = methyl, 310 ± 1, 113 ± 1
R = cyclobutyl, 310 ± 2, 111 ± 2